Computed reactions and their energies (gas phase, electronic energies; machine-learned potential, ±0.6 kcal/mol)

{
 "reactant": "O=CSC(=O)OC1=N[SiH2]1",
 "reactions_kcal_mol": [
  {
   "product": "N#C[SiH2]OC(=O)SC=O",
   "reaction_energy": -63.4
  },
  {
   "product": "O=CSC(=O)N1[SiH2]C1=O",
   "reaction_energy": -14.7,
   "type": "[1,3] shift of a group"
  },
  {
   "product": "O=CSC(=O)OC=[N+]=[SiH-]",
   "reaction_energy": -6.6
  }
 ]
}